Lowest calculated barriers found (electronic energies, gas phase; reactants and products apart; closed-shell steps only)

reactant: C=NOC(=O)Cc1ccc(C(F)(F)F)cc1
product: C=[NH+][O-].O=C=Cc1ccc(C(F)(F)F)cc1
barrier: 50.6 ± 1.1 kcal/mol
reaction energy: 41.3 ± 1.1 kcal/mol

reactant: C=NOC(=O)Cc1ccc(C(F)(F)F)cc1
product: C#N.O=C(O)Cc1ccc(C(F)(F)F)cc1
barrier: 52.7 ± 1.2 kcal/mol
reaction energy: -32.3 ± 1.1 kcal/mol


reactant: CO/N=C/C(O)O
product: CO/N=C/C=O.O
barrier: 46.8 ± 0.5 kcal/mol
reaction energy: 7.9 ± 0.5 kcal/mol

reactant: CO/N=C/C(O)O
product: CONC=C(O)O
barrier: 77.7 ± 0.5 kcal/mol
reaction energy: 8.3 ± 0.5 kcal/mol


reactant: C/C=N/NC=O.FC(=S)/N=C/Cl
product: C/C=N/NC(=O)C(Cl)/N=C(/F)S
barrier: 32.5 ± 0.9 kcal/mol
reaction energy: -21.7 ± 0.8 kcal/mol

reactant: C/C=N/NC=O.FC(=S)/N=C/Cl
product: O=CN/N=C/CC(Cl)/N=C(/F)S
barrier: 41.1 ± 0.8 kcal/mol
reaction energy: -17.7 ± 0.8 kcal/mol

reactant: C/C=N/NC=O.FC(=S)/N=C/Cl
product: C[C@H]1[C@H](Cl)N=C(F)SN1NC=O
barrier: 43.6 ± 1.0 kcal/mol
reaction energy: -18.1 ± 0.8 kcal/mol


reactant: C[C@H](F)[C@@H]1CO1
product: CC(F)CC=O
barrier: 61.0 ± 2.1 kcal/mol
reaction energy: -23.3 ± 0.4 kcal/mol

reactant: C[C@H](F)[C@@H]1CO1
product: C=CC1CO1.F
barrier: 61.9 ± 0.4 kcal/mol
reaction energy: 15.0 ± 0.4 kcal/mol

reactant: C[C@H](F)[C@@H]1CO1
product: CC(=O)C(C)F
barrier: 62.6 ± 2.1 kcal/mol
reaction energy: -28.0 ± 0.4 kcal/mol

reactant: C[C@H](F)[C@@H]1CO1
product: C/C(F)=C\CO
barrier: 67.0 ± 0.4 kcal/mol
reaction energy: -11.7 ± 0.4 kcal/mol

reactant: C[C@H](F)[C@@H]1CO1
product: C[C@H]1OC[C@H]1F
barrier: 70.2 ± 0.4 kcal/mol
reaction energy: -1.8 ± 0.4 kcal/mol

reactant: C[C@H](F)[C@@H]1CO1
product: C/C=C1\CO1.F
barrier: 74.6 ± 0.4 kcal/mol
reaction energy: 21.4 ± 0.4 kcal/mol

reactant: C[C@H](F)[C@@H]1CO1
product: C/C=C\OCF
barrier: 78.3 ± 0.5 kcal/mol
reaction energy: -7.9 ± 0.4 kcal/mol

reactant: C[C@H](F)[C@@H]1CO1
product: OC[C@@H]1C[C@@H]1F
barrier: 80.7 ± 0.5 kcal/mol
reaction energy: -0.1 ± 0.4 kcal/mol

reactant: C[C@H](F)[C@@H]1CO1
product: C[C@H]1CO[C@@H]1F
barrier: 81.2 ± 0.4 kcal/mol
reaction energy: -8.9 ± 0.4 kcal/mol

reactant: C[C@H](F)[C@@H]1CO1
product: C/C=C/F.C=O
barrier: 86.6 ± 0.4 kcal/mol
reaction energy: 10.7 ± 0.4 kcal/mol

reactant: C[C@H](F)[C@@H]1CO1
product: C[C@]1(F)C[C@@H]1O
barrier: 87.5 ± 2.0 kcal/mol
reaction energy: -3.1 ± 0.4 kcal/mol